CP(C)c1ccccn1 with 6 partners: lowest computed barriers found (gas phase, electronic energies; relative to separate molecules; ±0.9 kcal/mol)

| partner | products | barrier (kcal/mol) | reaction energy (kcal/mol) |
|---|---|---|---|
| formaldehyde oxide | CP(C)C1=CC=CC2OOCN12 | 2 | -31 |
| formonitrile oxide | CP1(C)(c2ccccn2)C=NO1 | 11 | -22 |
| methyl vinyl ether | CO[C@H]1C[C@@]2(P(C)C)C=C[C@@H]1C=N2 | 32 | -2 |
| furan | CP(C)[C@]12C=C[C@H](C=N1)[C@H]1C=CO[C@H]12 | 37 | 11 |
| hydroxyborane | CP(C)[C@H]1C=C[C@H](BO)C=N1 | 38 | 0 |
| silane | CP(C)[C@H]1C=C[C@H]([SiH3])C=N1 | 42 | 3 |